Lowest calculated barriers found (gas phase, electronic energies; reactants and products apart; closed-shell steps only; machine-learned potential)

C=C(O)C(=C)C=O
  O=CC1=C(O)CC1   Ea = 38.4 ± 0.3 kcal/mol   reaction energy 1.8 ± 0.3 kcal/mol
  O=C1CC/C1=C/O   Ea = 48.0 ± 2.0 kcal/mol   reaction energy -2.0 ± 0.3 kcal/mol
  C=C1C(=O)CC1O   Ea = 50.8 ± 0.3 kcal/mol   reaction energy 7.9 ± 0.3 kcal/mol
  C=C1OC(O)C1=C   Ea = 56.4 ± 0.3 kcal/mol   reaction energy 16.7 ± 0.3 kcal/mol
  CC1(C=O)CC1=O   Ea = 58.8 ± 0.3 kcal/mol   reaction energy 14.8 ± 0.3 kcal/mol
  C=C(C=O)C(C)=O   Ea = 59.6 ± 0.3 kcal/mol   reaction energy -8.7 ± 0.3 kcal/mol

---

BrC1=C=NN=C1.CCC(C)(N)Br
  CCC(C)(Br)[NH2+][c-]1nncc1Br   Ea = -1.7 ± 2.2 kcal/mol   reaction energy -75.9 ± 2.2 kcal/mol

---

C=CCC(=S)S.CC12OCP1O2
  C=CCC1(S)SP1COC(C)=O   Ea = 14.0 ± 0.8 kcal/mol   reaction energy -50.9 ± 0.8 kcal/mol

---

N[C@@H](F)[C@@H]1C=N1.O[C@@H]1C[C@]1(O)S
  N[C@@H](F)[C@H]1N=C1[C@@](O)(S)CCO   Ea = 54.0 ± 0.9 kcal/mol   reaction energy -37.5 ± 0.8 kcal/mol

---

CN(N)SC(C)(C)N
  CC(C)([NH3+])[S-].CN=N   Ea = 43.2 ± 0.6 kcal/mol   reaction energy 31.7 ± 0.6 kcal/mol
  C=C(C)N.CN(N)S   Ea = 46.4 ± 0.6 kcal/mol   reaction energy 25.4 ± 0.6 kcal/mol
  C=NSC(C)(C)N.N   Ea = 72.8 ± 0.6 kcal/mol   reaction energy -11.4 ± 0.6 kcal/mol
  CN(N)C(C)(C)SN   Ea = 78.3 ± 0.8 kcal/mol   reaction energy 1.7 ± 0.6 kcal/mol

---

C=C(N)C1=COC1
  C=C(N)C(=C)C=O   Ea = 27.1 ± 0.5 kcal/mol   reaction energy -25.6 ± 0.5 kcal/mol
  CC(=N)C1=COC1   Ea = 61.6 ± 0.5 kcal/mol   reaction energy -5.0 ± 0.5 kcal/mol

---

CCSC(C)Cl
  C=CSCC.Cl   Ea = 43.3 ± 0.4 kcal/mol   reaction energy 19.1 ± 0.4 kcal/mol
  C=C.CC(S)Cl   Ea = 73.8 ± 0.4 kcal/mol   reaction energy 27.0 ± 0.4 kcal/mol

---

C[C@@](O)(CC#N)[C@H](F)CN
  C=C=N.CC(=O)C(F)CN   Ea = 53.8 ± 0.7 kcal/mol   reaction energy 39.0 ± 0.7 kcal/mol
  CC(O)(/C=C/N)CC#N.F   Ea = 60.7 ± 0.7 kcal/mol   reaction energy 10.2 ± 0.7 kcal/mol
  C/C(=C/C#N)C(F)CN.O   Ea = 65.1 ± 0.7 kcal/mol   reaction energy 14.4 ± 0.7 kcal/mol
  CC(O)(CC#N)[C-](F)C[NH3+]   Ea = 67.3 ± 0.7 kcal/mol   reaction energy 63.3 ± 0.7 kcal/mol
  C=C(CC#N)C(F)CN.O   Ea = 75.8 ± 0.7 kcal/mol   reaction energy 18.6 ± 0.7 kcal/mol
  C=C(O)C(F)CN.C=C=N   Ea = 76.8 ± 0.7 kcal/mol   reaction energy 49.2 ± 0.7 kcal/mol
  CC#N.CC(=O)C(F)CN   Ea = 88.2 ± 0.7 kcal/mol   reaction energy 11.1 ± 0.7 kcal/mol
  C=N.CC(O)(CF)CC#N   Ea = 112.6 ± 0.7 kcal/mol   reaction energy 25.8 ± 0.7 kcal/mol

---

C=C(NCN)C(CO)C(=N)F
  C=N.CC(=N)C(CO)C(=N)F   Ea = 48.5 ± 0.8 kcal/mol   reaction energy 19.4 ± 0.8 kcal/mol
  C=C(/C=C(/N)F)NCN.C=O   Ea = 49.6 ± 0.8 kcal/mol   reaction energy 30.7 ± 0.8 kcal/mol
  C=C([N-]C[NH3+])C(CO)C(=N)F   Ea = 49.6 ± 0.8 kcal/mol   reaction energy 44.6 ± 0.8 kcal/mol
  C=NC(=C)C(CO)C(=N)F.N   Ea = 58.5 ± 0.8 kcal/mol   reaction energy 20.2 ± 0.8 kcal/mol
  C=C(N)C(CO)C(=N)F.C=N   Ea = 68.1 ± 0.8 kcal/mol   reaction energy 22.5 ± 0.8 kcal/mol
  C=C(CCO)NCN.N#CF   Ea = 110.5 ± 0.8 kcal/mol   reaction energy 38.6 ± 0.8 kcal/mol

---

C=C(C)[C@@]1(O)C[C@H]1F
  C=C(C)C(=O)CCF   Ea = 48.3 ± 2.1 kcal/mol   reaction energy -25.0 ± 0.6 kcal/mol
  C=C(C)C(=O)C(C)F   Ea = 53.5 ± 2.1 kcal/mol   reaction energy -25.2 ± 0.6 kcal/mol
  CC1(C)O[C@@]12C[C@H]2F   Ea = 68.2 ± 0.6 kcal/mol   reaction energy 14.7 ± 0.6 kcal/mol
  C=C(C)C1(O)C=C1.F   Ea = 77.5 ± 0.6 kcal/mol   reaction energy 31.8 ± 0.6 kcal/mol
  C=C(C)C1=CC1F.O   Ea = 77.5 ± 0.6 kcal/mol   reaction energy 24.1 ± 0.6 kcal/mol

---

FC1N=CNO1.F[SiH]1CCC1
  CCC[Si@@H](F)N1[C]NO[C@H]1F   Ea = 33.0 ± 0.8 kcal/mol   reaction energy -26.1 ± 0.8 kcal/mol

---

COC1=NNCN1
  COC1=N[NH2+]C[N-]1   Ea = 53.8 ± 0.5 kcal/mol   reaction energy 21.6 ± 0.5 kcal/mol
  CN1NCNC1=O   Ea = 62.7 ± 0.6 kcal/mol   reaction energy -21.6 ± 0.5 kcal/mol
  COC1[N-]NC=[NH+]1   Ea = 67.3 ± 0.6 kcal/mol   reaction energy 21.4 ± 0.5 kcal/mol
  COC1=[NH+]C[N-]N1   Ea = 68.4 ± 0.6 kcal/mol   reaction energy 38.6 ± 0.5 kcal/mol
  COC1=N[N-]C[NH2+]1   Ea = 71.2 ± 0.5 kcal/mol   reaction energy 52.6 ± 0.5 kcal/mol
  C[OH+]C1=NNC[N-]1   Ea = 75.9 ± 0.5 kcal/mol   reaction energy 67.3 ± 0.5 kcal/mol
  C=NC(N=N)OC   Ea = 80.3 ± 2.1 kcal/mol   reaction energy 29.0 ± 0.5 kcal/mol
  C/N=C(\N=N)OC   Ea = 101.3 ± 0.6 kcal/mol   reaction energy 18.4 ± 0.5 kcal/mol